Lowest calculated barriers found (gas phase, electronic energies; relative to separate molecules; products apart, ions in contact; closed-shell steps only; from a machine-learned potential, ±0.7 kcal/mol)

Reactant: N=C1OCC1O.O=CC1CO1
Product: O[C@H]1CO/C1=N/[C@H](O)[C@H]1CO1
Reaction energy: -15.5 kcal/mol
Barrier: 28.0 kcal/mol

Reactant: N=C1OCC1O.O=CC1CO1
Product: N=C1OC[C@H]1O[C@@H](O)[C@@H]1CO1
Reaction energy: -14.4 kcal/mol
Barrier: 36.8 kcal/mol

---

Reactant: C#CN(C)C(=C)Br
Product: C[N+]1=C(Br)CC=[C-]1
Reaction energy: 5.8 kcal/mol
Barrier: 38.1 kcal/mol

Reactant: C#CN(C)C(=C)Br
Product: C#CBr.C=C=NC
Reaction energy: 25.9 kcal/mol
Barrier: 66.7 kcal/mol

---

Reactant: F.O=C(O)CCC(=O)Cl
Product: O=C(Cl)CCC(O)(O)F
Reaction energy: 0.0 kcal/mol
Barrier: 35.2 kcal/mol

Reactant: F.O=C(O)CCC(=O)Cl
Product: O.O=C(F)CCC(=O)Cl
Reaction energy: 6.7 kcal/mol
Barrier: 40.3 kcal/mol

Reactant: F.O=C(O)CCC(=O)Cl
Product: O=C(O)CCC(O)(F)Cl
Reaction energy: -1.7 kcal/mol
Barrier: 41.0 kcal/mol

---

Reactant: C#N.O=C(Cl)COC(F)(F)F
Product: N=CO/C(Cl)=C/OC(F)(F)F
Reaction energy: 13.2 kcal/mol
Barrier: 42.9 kcal/mol

Reactant: C#N.O=C(Cl)COC(F)(F)F
Product: [C-]#[N+]C(O)(Cl)COC(F)(F)F
Reaction energy: 13.2 kcal/mol
Barrier: 65.5 kcal/mol

Reactant: C#N.O=C(Cl)COC(F)(F)F
Product: N#CCC(=O)Cl.OC(F)(F)F
Reaction energy: -15.2 kcal/mol
Barrier: 90.3 kcal/mol

---

Reactant: C[C@H]1CCO[Si@H](O)O1
Product: C=CCCO[SiH](O)O
Reaction energy: 9.5 kcal/mol
Barrier: 64.6 kcal/mol

Reactant: C[C@H]1CCO[Si@H](O)O1
Product: C/C=C/CO[SiH](O)O
Reaction energy: 9.3 kcal/mol
Barrier: 73.2 kcal/mol

Reactant: C[C@H]1CCO[Si@H](O)O1
Product: C=CC(C)O[SiH](O)O
Reaction energy: 7.7 kcal/mol
Barrier: 76.0 kcal/mol

Reactant: C[C@H]1CCO[Si@H](O)O1
Product: C/C=C\CO[SiH](O)O
Reaction energy: 10.8 kcal/mol
Barrier: 76.1 kcal/mol

---

Reactant: CNC.O=C(Cl)COC(F)(F)F
Product: CN(C)C(=O)COC(F)(F)F.Cl
Reaction energy: -16.2 kcal/mol
Barrier: -1.5 kcal/mol

Reactant: CNC.O=C(Cl)COC(F)(F)F
Product: CN(C)C(O)(Cl)COC(F)(F)F
Reaction energy: -14.3 kcal/mol
Barrier: 23.3 kcal/mol

Reactant: CNC.O=C(Cl)COC(F)(F)F
Product: CCl.CNC(=O)COC(F)(F)F
Reaction energy: -19.9 kcal/mol
Barrier: 56.8 kcal/mol

---

Reactant: CBC.O=C(Cl)CCl
Product: CB(C)OC(Cl)CCl
Reaction energy: -49.9 kcal/mol
Barrier: 8.6 kcal/mol

Reactant: CBC.O=C(Cl)CCl
Product: CBOC(C)(Cl)CCl
Reaction energy: -42.3 kcal/mol
Barrier: 23.5 kcal/mol

Reactant: CBC.O=C(Cl)CCl
Product: CBCl.CC(=O)CCl
Reaction energy: -24.6 kcal/mol
Barrier: 34.3 kcal/mol

Reactant: CBC.O=C(Cl)CCl
Product: C.CBC(Cl)C(=O)Cl
Reaction energy: -5.2 kcal/mol
Barrier: 35.6 kcal/mol

Reactant: CBC.O=C(Cl)CCl
Product: C.CB1OC1(Cl)CCl
Reaction energy: -15.2 kcal/mol
Barrier: 42.6 kcal/mol

Reactant: CBC.O=C(Cl)CCl
Product: CBCC(=O)CCl.Cl
Reaction energy: -4.6 kcal/mol
Barrier: 52.3 kcal/mol

---

Reactant: C=CO.O=C(O)CCC(=O)Cl
Product: O=CCC(O)(Cl)CCC(=O)O
Reaction energy: -17.6 kcal/mol
Barrier: 20.6 kcal/mol

Reactant: C=CO.O=C(O)CCC(=O)Cl
Product: CC(O)OC(=O)CCC(=O)Cl
Reaction energy: -22.5 kcal/mol
Barrier: 26.0 kcal/mol

---

Reactant: C#CCC(=O)Cl.C=COC
Product: C#C/C=C(\Cl)OC(C)OC
Reaction energy: -4.5 kcal/mol
Barrier: 28.6 kcal/mol

Reactant: C#CCC(=O)Cl.C=COC
Product: COC(C)C=C=CC(=O)Cl
Reaction energy: -28.7 kcal/mol
Barrier: 30.4 kcal/mol

Reactant: C#CCC(=O)Cl.C=COC
Product: C#C/C=C(\Cl)OCCOC
Reaction energy: 4.0 kcal/mol
Barrier: 49.1 kcal/mol

---

Reactant: C#CN(N)CF.C/N=C(\S)NS
Product: C/N=C(\[S-])NS.C=C=[N+](N)CF
Reaction energy: 9.2 kcal/mol
Barrier: 9.7 kcal/mol

---

Reactant: O=C(Cl)COC(F)(F)F.O=[O+][O-]
Product: FC(F)(F)OCC1(Cl)OOOO1
Reaction energy: 16.2 kcal/mol
Barrier: 26.9 kcal/mol

---

Reactant: CO[C@H](CF)[C@@]1(S)C[C@@H]1O
Product: CO[C@H](CF)C(=S)[C@H](C)O
Reaction energy: -9.9 kcal/mol
Barrier: 54.2 kcal/mol

Reactant: CO[C@H](CF)[C@@]1(S)C[C@@H]1O
Product: CO[C@H](CF)[C@@H](S)CC=O
Reaction energy: -16.6 kcal/mol
Barrier: 57.3 kcal/mol